Calculated start, saddle point and product (gas phase, no zero-point energy; from a machine-learned potential, ±3 kJ/mol)

O=CC/C(CP)=N/[SiH3] → OC1C/C(=N/[SiH3])CP1

18
reactant, positions in Å
O 0.2 -2.2 1.9
C 0.0 -1.1 2.5
C -0.0 0.2 1.8
C 0.3 0.1 0.3
C -0.9 -0.4 -0.5
P -2.2 0.8 -0.7
N 1.4 0.6 -0.1
Si 1.9 0.6 -1.8
H -0.1 -1.1 3.6
H 0.7 0.8 2.3
H -1.0 0.6 2.0
H -0.5 -0.8 -1.5
H -1.3 -1.3 0.0
H -3.0 0.1 -1.6
H -1.6 1.6 -1.6
H 3.1 1.3 -1.9
H 0.9 1.2 -2.6
H 2.1 -0.8 -2.3

18
transition state, 186 kJ/mol above the reactant
O -1.2 -1.8 1.5
C -1.3 -0.4 1.8
C 0.1 0.3 1.6
C 0.5 0.2 0.2
C -0.6 -0.1 -0.8
P -2.1 -0.2 0.1
N 1.7 0.5 -0.1
Si 2.4 0.5 -1.8
H -1.8 -0.1 2.7
H 0.8 -0.2 2.3
H 0.0 1.3 1.9
H -0.6 0.6 -1.6
H -0.4 -1.1 -1.2
H -2.3 -1.7 0.5
H -2.8 0.9 -0.5
H 3.8 0.8 -1.7
H 1.6 1.5 -2.6
H 2.2 -0.8 -2.4

18
product, -47 kJ/mol relative to the reactant
O -1.1 -1.9 1.6
C -1.3 -0.5 1.6
C -0.0 0.2 1.5
C 0.5 0.3 0.1
C -0.6 -0.1 -0.9
P -2.3 -0.1 -0.0
N 1.7 0.5 -0.2
Si 2.3 0.6 -1.8
H -1.9 -0.2 2.5
H 0.7 -0.2 2.2
H -0.1 1.3 1.8
H -0.6 0.6 -1.7
H -0.5 -1.1 -1.3
H -1.9 -2.4 1.6
H -2.3 1.3 0.2
H 3.7 0.9 -1.8
H 1.6 1.6 -2.6
H 2.1 -0.8 -2.5

Bond lengths, start to saddle to product (Å; atoms in order): P6-H14 1.41, 1.50, 2.79; O1-H14 5.27, 1.53, 0.96; C2-P6 4.35, 1.88, 1.87


CCC1=N[SiH2]N=C(CO)O1 → CC/C=N\[SiH]=N/C(=O)CO

20
reactant, positions in Å
C 0.2 0.1 2.9
C -0.2 -1.1 2.0
C -0.6 -0.7 0.6
N -1.7 -0.8 0.1
Si -2.1 -0.3 -1.5
N -0.6 0.4 -2.1
C 0.4 0.3 -1.3
C 1.8 0.9 -1.8
O 1.7 1.4 -3.0
O 0.5 -0.2 -0.1
H -0.6 0.7 2.9
H 1.1 0.6 2.4
H 0.5 -0.3 3.9
H 0.7 -1.8 1.9
H -1.0 -1.7 2.4
H -3.1 0.7 -1.5
H -2.5 -1.4 -2.3
H 2.5 0.1 -1.7
H 2.1 1.6 -1.0
H 0.8 1.3 -3.3

20
transition state, 245 kJ/mol above the reactant
C -0.4 0.5 2.9
C -0.1 -0.8 2.2
C -0.9 -0.9 1.0
N -1.9 -0.5 0.4
Si -1.0 -1.3 -1.0
N -0.3 -0.4 -2.1
C 0.7 0.4 -1.6
C 1.3 1.4 -2.5
O 0.8 1.2 -3.8
O 1.0 0.4 -0.4
H -0.2 1.3 2.3
H -1.4 0.6 3.2
H 0.2 0.6 3.8
H 0.9 -0.8 1.9
H -0.3 -1.7 2.8
H -1.9 -2.5 -1.4
H -0.1 -1.9 0.2
H 1.1 2.4 -2.1
H 2.4 1.2 -2.5
H 0.2 0.5 -3.8

20
product, +108 kJ/mol relative to the reactant
C -1.0 0.3 2.1
C -0.0 -0.8 2.5
C 0.1 -1.9 1.5
N -0.4 -2.0 0.3
Si -1.1 -1.1 -0.9
N -0.4 0.1 -1.8
C 0.7 0.7 -1.4
C 1.4 1.6 -2.5
O 0.7 1.5 -3.8
O 1.2 0.7 -0.3
H -0.7 0.8 1.2
H -2.0 -0.2 1.9
H -1.1 1.0 2.9
H 1.0 -0.4 2.6
H -0.3 -1.2 3.4
H -2.4 -1.6 -1.3
H 0.8 -2.7 1.8
H 1.4 2.6 -2.2
H 2.4 1.2 -2.6
H -0.1 0.9 -3.6

Changing bonds at start, saddle and product (Å; atoms numbered as listed): C3-O10 1.40, 2.73, 3.35; Si5-H17 1.47, 1.61, 3.65; C3-H17 3.56, 1.54, 1.09